Calculated barriers (gas phase, electronic energies; relative to separate molecules; closed-shell steps only)

Reactions of CSN1NC=CCS1

| product | barrier (kcal/mol) |
|---|---|
| CS/N=[NH+]/[CH-]C1CS1 | 29 ± 2 |
| C1=C[NH+]=NSC1.C[S-] | 36 ± 2 |
| C=CC(NN=S)SC | 55 ± 1 |

* * *

Reactions of C=C1OCC(OC)N1COC

| product | barrier (kcal/mol) |
|---|---|
| CO/C=[N+]1/[C-](C)OCC1OC | 58 ± 1 |
| C=C1OCC(OC)N1C.C=O | 71 ± 1 |
| COC[N+]1=C(C)OC[C-]1OC | 84 ± 1 |
| C=C=O.C=COC.COC=N | 109 ± 1 |

* * *

Reactions of N#CCC(=O)O.NC/N=C(\S)Cl

| product | barrier (kcal/mol) |
|---|---|
| N#CCC(O)(O)NC/N=C(\S)Cl | 34 ± 1 |